Ring closure (ring of 5): 7 computed examples (gas phase, no zero-point energy; closed-shell steps only; from a machine-learned potential)

barrier, reaction energy in kcal/mol
- CS(=O)c1cncs1 → C[S+]1OC2[N-]C=C1S2: 65 ± 1, +56 ± 1
- CS(=O)(=O)c1cncs1 → CS1(=O)=C2C=NC(O1)S2: 80 ± 1, +74 ± 1
- C#CN=C=C=S → [S-]C1=C=[N+]=C=C1: 57 ± 2, +27 ± 2
- C=CCC[C+](C)CC=C → C=CCC1(C)C[CH+]CC1: 7 ± 1, -5 ± 1
- C/C(P)=C(\C)BC#N → CC1=[BH-]C#[N+]C1(C)P: 56 ± 1, +53 ± 1
- C=[O+]Cc1ccc(F)cc1 → FC1=CC2COCC2=C[CH+]1: 18 ± 1, +9 ± 1
- NNP(Cl)C=C=S → [S-]C1=CP(Cl)N[NH2+]1: 8 ± 1, 0 ± 1